Partners for C=C/C=C/c1ccc(Cl)cc1: lowest computed barriers found (electronic energies, gas phase; relative to separate molecules; closed-shell steps only; from a machine-learned potential, ±1 kcal/mol)

- ozone → C=C[C@H]1OOO[C@@H]1c1ccc(Cl)cc1 (barrier 1.9 kcal/mol, reaction energy -49.8 kcal/mol)
- formonitrile oxide → Clc1ccc(/C=C/C2CC=NO2)cc1 (barrier 13.1 kcal/mol, reaction energy -41.6 kcal/mol)
- hydrazoic acid → C=C[C@H]1NN=N[C@@H]1c1ccc(Cl)cc1 (barrier 22.0 kcal/mol, reaction energy -18.4 kcal/mol)
- vinyl alcohol → O[C@H]1CCC=C[C@@H]1c1ccc(Cl)cc1 (barrier 22.5 kcal/mol, reaction energy -39.3 kcal/mol)
- ammonia → NC/C=C\Cc1ccc(Cl)cc1 (barrier 38.2 kcal/mol, reaction energy -5.6 kcal/mol)
- hydroxylamine → NOCC/C=C/c1ccc(Cl)cc1 (barrier 57.3 kcal/mol, reaction energy -11.5 kcal/mol)